Calculated barriers (gas phase, no zero-point energy; relative to separate molecules; machine-learned potential, ±0.5 kcal/mol)

O=C1C=CO1.O=C1OCP1

| product | barrier (kcal/mol) | kind |
|---|---|---|
| O=C1OCC1P1COC1=O | 33.5 | addition |


Cc1ccc(CS(=O)[O-])cc1

| product | barrier (kcal/mol) | kind |
|---|---|---|
| Cc1ccc(/C=S(\[O-])O)cc1 | 41.8 | [1,3] hydrogen shift |
| Cc1ccc(/C=S(/[O-])O)cc1 | 42.0 | [1,3] hydrogen shift |
| C=S=O.Cc1ccc([O-])cc1 | 66.9 |  |


O=CCC(=S)Cl

| product | barrier (kcal/mol) | kind |
|---|---|---|
| C=C(Cl)SC=O | 40.2 | [1,3] shift of a group |
| C=C=S.O=CCl | 45.7 |  |
| Cl.O=CC=C=S | 46.2 | loss of hydrogen chloride |
| S=C1CC(Cl)O1 | 51.5 |  |
| O=C/C=C(\S)Cl | 52.4 | [1,3] hydrogen shift |
| O/C=C/C(=S)Cl | 57.7 | [1,3] hydrogen shift |